Computed reactions and their energies (gas phase, electronic energies; products apart; ±0.8 kcal/mol)

CC/C=C(\N=N)C(C)(N)CC

| product | reaction energy (kcal/mol) | kind |
|---|---|---|
| CC[C@H]1NN=C1[C@@](C)(N)CC | -1.0 | ring closure (ring of 4) |
| CCC(C)=N.CCC=C=NN | 21.9 |  |
| C=C/C(=N\NC)C(C)(N)CC | -1.1 | [1,5] shift of a group |
| CC.CC/C=C(\N=N)C(C)=N | 13.3 | loss of ethane |